Computed reactions, easiest found (gas phase, electronic energies; relative to separate molecules; closed-shell steps only)

reactant: C/C=C(\Cl)N1NS1.NC#CN=S
product: C/C=C(\Cl)[N+]1([S-])NSN=C1[C]N
barrier: 4.6 ± 0.9 kcal/mol
reaction energy: -31.2 ± 0.8 kcal/mol

reactant: C/C=C(\Cl)N1NS1.NC#CN=S
product: C[C@@H]1SN=C=C(N)[C@@]1(Cl)N1NS1
barrier: 6.6 ± 2.2 kcal/mol
reaction energy: -34.4 ± 2.2 kcal/mol

reactant: C/C=C(\Cl)N1NS1.NC#CN=S
product: C[C@@H]1SN=C([C]N)[C@@]1(Cl)N1NS1
barrier: 15.6 ± 0.9 kcal/mol
reaction energy: -48.0 ± 0.9 kcal/mol

reactant: O=C1N=CC1O.O=C1NSSN1
product: O=C1N[C@@H](OC2=NSSN2)[C@@H]1O
barrier: 7.9 ± 0.9 kcal/mol
reaction energy: -25.0 ± 0.8 kcal/mol

reactant: O=C1N=CC1O.O=C1NSSN1
product: O[C@@H]1C=N[C@@]1(O)OC1=NSSN1
barrier: 11.3 ± 0.9 kcal/mol
reaction energy: -4.7 ± 0.8 kcal/mol

reactant: O=C1N=CC1O.O=C1NSSN1
product: O=C1C(O)=CN1C1(O)NSSN1
barrier: 39.0 ± 0.8 kcal/mol
reaction energy: -7.7 ± 0.8 kcal/mol

reactant: O=C1N=CC1O.O=C1NSSN1
product: O=C1NSSN1[C@@H]1N=C(O)[C@H]1O
barrier: 55.3 ± 0.9 kcal/mol
reaction energy: -21.7 ± 0.8 kcal/mol

reactant: CC(=O)C(C)=O.F/N=C(\Cl)SCl
product: CC(=O)C(C)(Cl)O/C(=N\F)SCl
barrier: 44.4 ± 0.8 kcal/mol
reaction energy: -7.1 ± 0.8 kcal/mol

reactant: N=C1CCP2CNCC12
product: N=CCCP1C=CNC1
barrier: 69.2 ± 0.7 kcal/mol
reaction energy: 14.6 ± 0.6 kcal/mol

reactant: N=C1CCP2CNCC12
product: NC1=C2CNCP2CC1
barrier: 76.5 ± 0.6 kcal/mol
reaction energy: 7.6 ± 0.6 kcal/mol

reactant: N=C1CCP2CNCC12
product: CCP1CNCC1C#N
barrier: 94.9 ± 0.6 kcal/mol
reaction energy: -0.1 ± 0.6 kcal/mol